Calculated relative energies of isomers, kcal/mol (gas phase, electronic energies; best shapes found)

| isomer | energy |
|---|---|
| CCC(=S)[SiH](Cl)CCC(C)=N | 0.0 |
| C=C(N)CC[SiH](Cl)C(=S)CC | 2.4 ± 0.8 |
| C=C(N)CC/[Si](Cl)=C(\S)CC | 26.5 ± 0.8 |
| C=C([NH3+])[CH-]C[SiH](Cl)C(=S)CC | 65.0 ± 0.8 |

| isomer | energy |
|---|---|
| CC(=O)OCCOC=O | 0.0 |
| CC(=O)OC1COCO1 | 13.1 ± 0.4 |
| CC(=O)OCOCC=O | 19.0 ± 0.4 |
| CC(=O)O/C=C/OCO | 27.6 ± 0.4 |
| C=C(O)OC1COCO1 | 38.0 ± 0.4 |

| isomer | energy |
|---|---|
| C=CC1=CO/C(=C/C)C1Br | 0.0 |
| C=CC1=CC(Br)(C=C)OC1 | 4.2 ± 0.7 |
| C=C=C(Br)/C=C(/C=C)CO | 32.3 ± 0.7 |

| isomer | energy |
|---|---|
| C1C[SiH2]OCO1 | 0.0 |
| C=COCO[SiH3] | 24.0 ± 0.4 |
| OCO/C=C/[SiH3] | 43.2 ± 0.4 |
| [SiH3]C1COCO1 | 44.8 ± 0.4 |
| COCC1O[SiH2]1 | 45.2 ± 0.4 |
| C=C([SiH3])OCO | 46.1 ± 0.4 |
| COCC(=O)[SiH3] | 49.3 ± 0.4 |
| [SiH2-]C1COC[OH+]1 | 107.0 ± 0.4 |